Calculated reactions, lowest barriers found (electronic energies, gas phase; reactants and products apart; closed-shell steps only; from a machine-learned potential)

Start: B[C@H](F)[C@@H](C)N.S[C@]12CO[C@H]1C2

| product | reaction energy (kcal/mol) | barrier (kcal/mol) | kind |
|---|---|---|---|
| CO[C@H]1C[C@@]1(S)B[C@H](F)[C@@H](C)N | -43 ± 1 | 30 ± 1 |  |

Start: C[C@H]1C=N[C@@](C)(F)C(O)=C1

| product | reaction energy (kcal/mol) | barrier (kcal/mol) | kind |
|---|---|---|---|
| CC1=[N+]=CC(C)C=C1[O-].F | 40 ± 1 | 39 ± 1 | loss of hydrogen fluoride |
| CC1=C[C@@]2(O)N(C1)[C@@]2(C)F | 19 ± 1 | 52 ± 1 |  |
| C[C@H]1C=N[C@@](C)(F)C(=O)C1 | -4 ± 1 | 64 ± 1 | [1,3] hydrogen shift |
| C.Cc1cnc(F)c(O)c1 | -10 ± 1 | 66 ± 1 | loss of methane |

Start: C/N=C(/C)N.C=COC(=C)C

| product | reaction energy (kcal/mol) | barrier (kcal/mol) | kind |
|---|---|---|---|
| C=COC(=C)CC(C)(N)NC | -5 ± 1 | 38 ± 1 | addition |
| C=COC(C)(C)N(C)C(=C)N | -6 ± 1 | 48 ± 1 | addition |
| C=COC(C)(C)N/C(C)=N\C | -14 ± 1 | 58 ± 1 | addition |

Start: C=C(CC)C(C)/C(C)=C/O

| product | reaction energy (kcal/mol) | barrier (kcal/mol) | kind |
|---|---|---|---|
| CCC1=C(C)[C@H](C)[C@H](O)C1 | -18 ± 1 | 77 ± 1 |  |
| CC/C(C)=C(C)\C(C)=C\O | -1 ± 1 | 81 ± 1 | [1,3] hydrogen shift |
| CC[C@H]1C[C@@H](O)C(C)=C1C | -19 ± 1 | 102 ± 1 |  |

Start: CCC(C)(C)[C@H]1N[C@H](C)O1

| product | reaction energy (kcal/mol) | barrier (kcal/mol) | kind |
|---|---|---|---|
| CC=O.CCC(C)(C)C=N | 2 ± 1 | 44 ± 1 | retro-[2+2] cycloaddition |

Start: COC(=O)C1CCO1

| product | reaction energy (kcal/mol) | barrier (kcal/mol) | kind |
|---|---|---|---|
| C=CC(=O)OC.C=O | 7 ± 1 | 57 ± 2 | retro-[2+2] cycloaddition |
| C=C.COC(=O)C=O | 11 ± 1 | 67 ± 1 | retro-[2+2] cycloaddition |
| CO/C(O)=C1/CCO1 | 29 ± 1 | 77 ± 1 | [1,3] hydrogen shift |
| C=CC(O)C(=O)OC | -13 ± 1 | 89 ± 1 |  |